Calculated barriers (gas phase, no zero-point energy; relative to separate molecules; closed-shell steps only)

From C=C1N=CN[C@H](CC)[C@@]1(N)O

| product | barrier (kcal/mol) | kind |
|---|---|---|
| C=C1N=CNC(CC)C1=O.N | 39.7 ± 0.8 | loss of ammonia |
| C=C1N=CNC(CC)C1=N.O | 54.2 ± 0.8 | loss of water |
| CC[C@H]1C/C(=N\C=N)[C@]1(N)O | 82.3 ± 0.8 | [1,5] shift of a group |


From C/N=N\C=C\P

| product | barrier (kcal/mol) | kind |
|---|---|---|
| CN1N=CC1P | 42.6 ± 0.4 | ring closure (ring of 4) |
| C.N#[N+]/[C-]=C/P | 54.7 ± 2.0 | loss of methane |
| C=N/N=C/CP | 65.0 ± 0.5 | [1,5] hydrogen shift |
| C=NN=C=CP.[H][H] | 68.1 ± 0.4 | loss of hydrogen |
| CN/N=C/C=P | 72.8 ± 0.4 | [1,5] hydrogen shift |


From CO/C(C)=C(/CCl)OC(O)F

| product | barrier (kcal/mol) | kind |
|---|---|---|
| C=C(OC)C(=C)OC(O)F.Cl | 34.2 ± 0.8 | loss of hydrogen chloride |
| CO/C(C)=C(/CCl)OC=O.F | 36.5 ± 0.8 | loss of hydrogen fluoride |
| CO/C(C)=C(\O)CCl.O=CF | 45.1 ± 0.8 |  |
| COC(C)C(=O)CCl.O=CF | 66.4 ± 0.8 |  |


From CC(O)CPO.CN1N=C(C(=O)F)S1

| product | barrier (kcal/mol) | kind |
|---|---|---|
| CC(O)CPOC(=O)F.CN1N=CS1 | 58.0 ± 2.2 |  |


From CN[C@H]1[C@@H]2C[C@@]21C

| product | barrier (kcal/mol) | kind |
|---|---|---|
| C/N=C/[C@@H]1C[C@H]1C | 53.4 ± 2.1 |  |
| C/N=C/C1(C)CC1 | 55.0 ± 2.1 |  |


From Brc1ncon1.OC1CN=C1S

| product | barrier (kcal/mol) | kind |
|---|---|---|
| O[C@H]1CN([C@@H]2NC(Br)=NO2)C1=S | 11.2 ± 0.8 | addition |
| O[C@H]1CN=C1S[C@@H]1N=C(Br)NO1 | 42.3 ± 0.8 | addition |
| SC1=NC[C@H]1O[C@H]1NC(Br)=NO1 | 43.9 ± 0.9 | addition |
| SC1=NC[C@H]1O[C@]1(Br)N=CON1 | 49.9 ± 0.8 | addition |
| O[C@H]1C=N[C@@]1(S)[C@@]1(Br)N=CON1 | 51.8 ± 0.9 | addition |
| O[C@H]1C=N[C@@]1(S)N1OC=N[C@H]1Br | 55.3 ± 0.8 | addition |
| SC1=NC[C@H]1O[C@H]1N=C(Br)NO1 | 55.4 ± 0.8 | addition |


From C[C@H](CN)C[C@](F)(Br)CO

| product | barrier (kcal/mol) | kind |
|---|---|---|
| CC(/C=C(\F)CO)C[NH3+].[Br-] | 37.3 ± 0.7 | loss of bromide |
| CC(/C=C(\Br)CO)CN.F | 63.6 ± 0.7 | loss of hydrogen fluoride |
| C=C(C)CC(F)(Br)CO.N | 72.3 ± 0.7 | loss of ammonia |


From C=C1CC12CN2.CC(=S)N(C)C

| product | barrier (kcal/mol) | kind |
|---|---|---|
| CN(C)[C@](C)(S)CC1=C[C@@]12CN2 | 45.4 ± 0.8 | addition |